Calculated reaction path (gas phase, electronic energies; machine-learned potential, ±0.6 kcal/mol)

N#CCC#CCC(F)F → F.N#CCC#C/C=C\F (loss of hydrogen fluoride)

Start (Å)
C 0.892 0.527 0.195
C -0.260 0.217 0.344
C -1.659 -0.160 0.519
C 2.291 0.902 -0.005
C 3.218 -0.001 0.687
N 3.961 -0.701 1.227
C -2.231 -0.843 -0.704
F -1.532 -1.967 -0.989
F -2.142 -0.027 -1.783
H -2.265 0.721 0.726
H -1.763 -0.842 1.362
H 2.467 1.915 0.356
H 2.531 0.890 -1.067
H -3.276 -1.116 -0.572

Saddle point (Å), 66.5 kcal/mol above the start
C 1.009 0.408 0.298
C -0.168 0.154 0.321
C -1.573 -0.128 0.347
C 2.438 0.712 0.267
C 3.243 -0.306 0.953
N 3.887 -1.100 1.491
C -2.139 -0.945 -0.655
F -1.422 -1.341 -1.656
F -3.027 0.547 -1.412
H -2.289 0.711 -0.396
H -2.061 -0.193 1.311
H 2.630 1.676 0.737
H 2.781 0.783 -0.766
H -3.079 -1.465 -0.545

Product (Å), 16.2 kcal/mol from the start
C 1.022 0.262 0.321
C -0.125 -0.107 0.339
C -1.483 -0.524 0.379
C 2.414 0.707 0.287
C 3.312 -0.224 0.979
N 4.031 -0.947 1.521
C -2.041 -1.326 -0.533
F -1.354 -1.798 -1.566
F -3.085 1.760 -1.196
H -2.534 1.069 -0.934
H -2.109 -0.197 1.198
H 2.505 1.687 0.757
H 2.750 0.807 -0.744
H -3.068 -1.655 -0.514

Bond lengths, start to saddle to product (Å; atoms in order): C3-H10 1.09, 1.33, 2.32; C7-F9 1.36, 1.89, 3.32; F9-H10 2.62, 1.27, 0.92